Computed reactant, transition state and product (gas phase, no zero-point energy; machine-learned potential, ±0.6 kcal/mol)

CC/C(O)=C(/C)CBr → Br.C=C(C)C(=O)CC (loss of hydrogen bromide)

19
reactant, positions in Å
C 0.9 1.7 -1.7
C -0.1 1.6 -0.6
C -0.6 0.1 -0.4
O -1.4 -0.2 -1.4
C -0.2 -0.7 0.5
C -0.7 -2.1 0.7
C 0.8 -0.3 1.6
Br -0.1 0.1 3.3
H 1.8 1.2 -1.4
H 0.6 1.3 -2.6
H 1.2 2.7 -1.9
H 0.2 2.0 0.3
H -1.0 2.1 -0.9
H -1.7 -1.1 -1.3
H 0.1 -2.8 0.9
H -1.4 -2.2 1.5
H -1.2 -2.5 -0.2
H 1.5 -1.1 1.8
H 1.3 0.6 1.3

19
transition state, 34 kcal/mol above the reactant
C 1.1 1.6 -1.6
C -0.2 1.6 -0.8
C -0.6 0.3 -0.3
O -1.9 0.1 -0.3
C 0.1 -0.8 0.3
C -0.4 -2.2 0.2
C 1.0 -0.3 1.3
Br -1.3 -0.2 2.9
H 1.9 1.1 -1.1
H 0.9 1.0 -2.5
H 1.4 2.6 -1.9
H 0.0 2.2 0.2
H -1.0 2.1 -1.3
H -2.2 -0.5 0.4
H 0.5 -2.9 0.4
H -1.1 -2.3 1.0
H -0.8 -2.4 -0.8
H 1.4 -1.1 1.9
H 1.2 0.7 1.4

19
product, 3 kcal/mol relative to the reactant
C 0.5 1.5 -2.0
C 0.1 1.7 -0.5
C -0.4 0.5 0.1
O -1.6 0.2 0.0
C 0.5 -0.6 0.6
C -0.1 -1.9 1.0
C 1.8 -0.3 0.7
Br -4.0 -1.7 1.3
H 1.4 0.8 -2.1
H -0.3 1.1 -2.6
H 0.8 2.5 -2.4
H 0.9 2.1 0.0
H -0.7 2.4 -0.5
H -2.9 -0.9 0.8
H 0.7 -2.6 1.4
H -0.8 -1.7 1.9
H -0.7 -2.3 0.2
H 2.5 -1.1 1.0
H 2.3 0.6 0.3

Changing bonds at start, saddle and product (Å; atoms numbered as listed): O4-H14 0.96, 0.98, 1.90; C7-Br8 1.98, 2.85, 6.02; Br8-H14 5.03, 2.72, 1.43